[R]CN=C=N with methanol (addition): computed barriers against R (gas phase, no zero-point energy; relative to separate molecules; lowest routes found; ±0.6 kcal/mol)

R = fluoromethyl: CO.N=C=NCCF → CO/C(N)=N\CCF

| R | barrier (kcal/mol) | reaction energy (kcal/mol) |
|---|---|---|
| fluoro | 32.4 | -22.1 |
| difluoromethyl | 33.3 | -23.1 |
| fluoromethyl | 33.3 | -21.6 |
| trifluoromethoxy | 33.5 | -23.8 |
| silyl | 33.9 | -22.3 |
| propynyl | 34.2 | -20.8 |
| carboxymethyl | 35.2 | -20.0 |
| acetoxy | 35.4 | -22.6 |